[1,5] shift of a group, calculated barrier and reaction energy (electronic energies, gas phase; closed-shell steps only)

(barrier, reaction energy; kcal/mol)
S=C=NC(=S)/C=C1\NS1 | S=C=Nc1cc(=S)[nH]s1 | 4.0 ± 0.6 | -40.7 ± 0.6
C/C(C=O)=C1/CN1 | CC1=COCC1=N | 29.1 ± 0.5 | -28.5 ± 0.5
C=CCSC1C/C1=C(/C)C=C | C=CCS/C=C1/CCC=C1C | 39.2 ± 0.8 | -33.8 ± 0.8
CCC1=NC(N=S)=CC1O | CCC1(O)C=CC(N=S)=N1 | 41.5 ± 2.1 | -1.6 ± 2.1
S=CN=C=NCSS | N#C/N=C\SCSS | 42.7 ± 0.6 | -8.7 ± 0.6
CS[SiH2]Cc1ccco1 | C=C1C=CC([SiH2]SC)O1 | 63.7 ± 0.6 | 16.8 ± 0.6
c1coc([SiH2]Cc2cccs2)c1 | C=C1C=CC([SiH2]c2ccco2)S1 | 76.8 ± 0.8 | 15.5 ± 0.8
[SiH3]Cc1cccs1 | C=C1C=CC([SiH3])S1 | 77.4 ± 0.5 | 15.4 ± 0.5
CC(=O)[SiH2]Cc1ccc(C#N)cc1 | C=C1C=CC(C#N)([SiH2]C(C)=O)C=C1 | 80.2 ± 0.9 | 31.9 ± 0.9
F[SiH2]Cc1ccccc1 | C=C1C=CC([SiH2]F)C=C1 | 84.9 ± 0.7 | 27.9 ± 0.6